Isomers, calculated energies in kcal/mol (gas phase, electronic energies; best shapes found; from a machine-learned potential)

| isomer | energy |
|---|---|
| CS(=O)(=O)CC(O)(C#N)CF | 0.0 |
| C=S1(=O)CC(O)(CF)C(=N)O1 | 41.0 ± 0.8 |
| CS(=O)(O)=CC(O)(C#N)CF | 43.5 ± 0.8 |
| C=S(=O)(O)CC(O)(C#N)CF | 44.9 ± 0.8 |

| isomer | energy |
|---|---|
| CC(=O)C1COCOC1 | 0.0 |
| C=C(COC=O)C(C)O | 0.1 ± 0.4 |
| C=C(COCO)C(C)=O | 8.4 ± 0.4 |
| CC(O)=C1COCOC1 | 12.2 ± 0.4 |

| isomer | energy |
|---|---|
| N#CC(O)(CO)Cc1cccs1 | 0.0 |
| N#C[C@@]1(CO)C[C@H]2SC=C[C@@H]2O1 | 25.1 ± 0.8 |
| C=C1SC=CC1N=C=C(O)CO | 56.7 ± 0.8 |

| isomer | energy |
|---|---|
| C=N[C@@H](CC)N[C@@H](C)O | 0.0 |
| C/C=C\N(C)NC(C)O | 27.0 ± 0.6 |
| CC[C@@H]1N(C)N1[C@@H](C)O | 28.9 ± 0.6 |